Easiest calculated reactions found for CSCBr, by partner (gas phase, no zero-point energy; relative to separate molecules; products apart, ions in contact; closed-shell steps only; from a machine-learned potential, ±0.5 kcal/mol)

| partner | products | barrier (kcal/mol) | reaction energy (kcal/mol) |
|---|---|---|---|
| formonitrile oxide | C[S+](/C=N\[O-])CBr | 18.4 | 10.4 |
| hydroxylamine | CSC[NH2+]O.[Br-] | 25.8 | -12.8 |
| phosphaethene | CSCCPBr | 35.8 | -44.1 |
| isoprene | C=C(C)C(C)[S+]([CH2-])CBr | 45.0 | 32.0 |
| hydrazine | CS.NNCBr | 77.2 | -2.4 |
| hydrogen cyanide | CSC(Br)C=N | 87.4 | -8.9 |